Calculated reactions, lowest barriers found (electronic energies, gas phase; reactants and products apart; closed-shell steps only; machine-learned potential)

reaction, barrier, reaction energy (kJ/mol)
C/C=C(\C)N1CCO1 -> C=N/C(C)=C/C.C=O | 107 ± 9 | -100 ± 2
CO[C@H]1CCCC[C@@H]1C -> CC1C=CCCC1.CO | 312 ± 2 | 74 ± 2
CC1(C)NCN(N)C1(C)N -> CC(=N)C(C)(C)NCNN | 245 ± 3 | 50 ± 3
CC1(C)NCN(N)C1(C)N -> CC(C)=NCN(N)C(C)N | 453 ± 3 | 44 ± 3
CCC(CCl)=C1CC1 -> C=C(CC)C(=C)CCl | 233 ± 9 | -72 ± 2
CCC(CCl)=C1CC1 -> CC=C=C(CC)CCl | 320 ± 2 | -26 ± 2
CC=C=C(C)C1CO1 -> CC=C=C(C)CC=O | 212 ± 8 | -89 ± 1
CC=C=C(C)C1CO1 -> CC#CC(C)CC=O | 234 ± 1 | -93 ± 1
CC=C=C(C)C1CO1 -> CC=C=C(C)C(C)=O | 264 ± 9 | -134 ± 1
CCCN(O)C#CCN -> C=CC.NCC=C=NO | 207 ± 3 | 23 ± 3
CCCN(O)C#CCN -> C#CCN.CCCN=O | 396 ± 9 | 76 ± 3
C=NC1(Cl)CC(O)=C1N -> C=N/C(Cl)=C(/N)C(=C)O | 137 ± 3 | -63 ± 3
C=NC1(Cl)CC(O)=C1N -> C=[NH+]C1(Cl)CC([O-])=C1N | 234 ± 3 | 93 ± 3
C=NC1(Cl)CC(O)=C1N -> CN1[C@@]2(Cl)C=C(O)[C@@]12N | 255 ± 3 | 140 ± 3
C=NC1(Cl)CC(O)=C1N -> C=NC(C)(Cl)C(N)=C=O | 324 ± 3 | -20 ± 3
C=NC1(Cl)CC(O)=C1N -> C=NC(Cl)CC(O)=C=N | 409 ± 3 | 53 ± 3
CCN(P)SC=O -> CCN=P.OC=S | 187 ± 9 | 71 ± 2
CCN(P)SC=O -> C=O.CC[N+](=P)[S-] | 188 ± 2 | 137 ± 2
CCN(P)SC=O -> C/C=N/P.OC=S | 239 ± 2 | 52 ± 2
CCN(P)SC=O -> C/C=N\P.OC=S | 249 ± 2 | 65 ± 2
C=C[C@]1(N)OCCO[C@H]1SN -> C/C=C(/N)C(OCC=O)SN | 192 ± 3 | 15 ± 3
C=C[C@]1(N)OCCO[C@H]1SN -> C=CC(=N)C(OCCO)SN | 221 ± 3 | 31 ± 3
C=C[C@]1(N)OCCO[C@H]1SN -> C=C/C(N)=C(/OCCO)SN | 231 ± 3 | 15 ± 3
C=C[C@]1(N)OCCO[C@H]1SN -> C[C@H]1NS[C@@H]2OCCO[C@@]12N | 265 ± 3 | -38 ± 3
C=C[C@]1(N)OCCO[C@H]1SN -> C[C@H]1N[C@]12OCCO[C@H]2SN | 368 ± 9 | 52 ± 3
C=C[C@]1(N)OCCO[C@H]1SN -> C=CO[C@@H](SN)[C@@](N)(O)C=C | 374 ± 3 | 25 ± 3
C=C[C@]1(N)OCCO[C@H]1SN -> C[C@@H]1[C@H]2CO[C@]1(N)[C@H](SN)O2 | 393 ± 3 | -72 ± 3
CCCC1=CNO1.NC1(O)CC1=O -> CCC[C@]1(O[C@H]2C[C@@]2(N)O)C=NO1 | 123 ± 4 | -171 ± 4
B/C(O)=C/PC.N#C[C@H]1S[C@@H]1F -> CP[C@@H](C(=N)[C@H]1S[C@@H]1F)C1=[O+][BH2-]1 | 119 ± 4 | -35 ± 4
B/C(O)=C/PC.N#C[C@H]1S[C@@H]1F -> [BH2-]=C(O)[C@H]([N+]#C[C@H]1S[C@@H]1F)PC | 183 ± 9 | 176 ± 9
NC(F)N=C=O -> N/C=N/C(=O)F | 110 ± 2 | -27 ± 2
NC(F)N=C=O -> N#CO.N=CF | 167 ± 2 | 165 ± 2
NC(F)N=C=O -> F.N=CN=C=O | 178 ± 2 | 54 ± 2
NC(F)N=C=O -> NC(=O)/N=C/F | 189 ± 2 | -7 ± 2
NC(F)N=C=O -> N=C=O.N=CF | 200 ± 2 | 61 ± 2
NC(F)N=C=O -> N/C(F)=N/C=O | 263 ± 2 | 26 ± 2